Isomers by computed energy, kcal/mol (gas phase, electronic energies; best shapes found; machine-learned potential, ±0.6 kcal/mol)

CC#C[Si](C)(C)C < C[Si](C)(C)C1=CC1 < CC(C)=C=[Si](C)C
0.0, 27.1, 34.2

C[C@H]1C[Si@H](N)OCC1=N < CC1=C(N)CO[SiH](N)C1 < C=C(N)/C(C)=C\[SiH](N)O < C/C(N)=C(/C)C[Si](N)=O < CO[SiH](N)CC(C)=C=N < C=C(C)C(N)CO[Si-]=[NH2+] < CC1=C(N)CO[SiH]([NH3+])[CH-]1
0.0, 1.0, 5.0, 7.7, 27.8, 31.5, 51.8

CC(=O)OC(C)(N)C=O < C=C1O[C@H](O)[C@](C)(N)O1 < C=C(O)OC(C)(N)C=O
0.0, 15.1, 26.4

CC(=O)[C@]1(Cl)S[C@H]1C < C=CC(=S)C(C)(O)Cl < CC(O)(Cl)C1=CCS1 < C=CC(=S)C(O)CCl < C=C=C(S)C(C)(O)Cl
0.0, 10.9, 12.0, 12.7, 22.7

C/C(N)=C(/Cl)C(=O)Cl < C[C@]1(Cl)NC(=O)[C@H]1Cl < CC(N)(Cl)C(Cl)=C=O < CC1(N)C(=O)C1(Cl)Cl
0.0, 6.2, 22.7, 49.7

O=CC1=C(O)SCO1 < O=C(S)C1=COCO1 < OC(=S)C1=COCO1 < OC1OCOC1=C=S < OC1=C2OCOC2S1
0.0, 2.4, 3.4, 23.2, 35.9